Easiest reactions found, calculated (gas phase, no zero-point energy; products apart; closed-shell steps only)

BSC(N)S
- BSC([NH3+])[S-]: barrier 32.8 ± 0.3 kcal/mol, energy change +21.1 ± 0.3 kcal/mol
- BSC=N.S: barrier 43.6 ± 0.4 kcal/mol, energy change +14.2 ± 0.3 kcal/mol
CN1C=CCCN=C1
- CN1[C@H]2C=CCN[C@H]21: barrier 65.3 ± 0.6 kcal/mol, energy change +19.4 ± 0.6 kcal/mol
- C=NC/C=C\C=N\C: barrier 73.5 ± 0.6 kcal/mol, energy change +21.0 ± 0.6 kcal/mol
- [C-]#[N+]CC/C=C\NC: barrier 78.6 ± 0.6 kcal/mol, energy change +18.0 ± 0.6 kcal/mol
C=C(CC)C(Cl)(Cl)C(=N)N=S
- CCC12CS1=NC(=N)C2(Cl)Cl: barrier 11.8 ± 2.1 kcal/mol, energy change -12.5 ± 2.1 kcal/mol
C=C1N=CN(OC)CC1=S
- C=C1NC=NCC1=S.C=O: barrier 44.1 ± 0.7 kcal/mol, energy change -23.2 ± 0.7 kcal/mol
- C=C=N/C=N/OC.C=C=S: barrier 77.6 ± 0.7 kcal/mol, energy change +48.2 ± 0.7 kcal/mol